Calculated barriers (gas phase, no zero-point energy; closed-shell steps only; from a machine-learned potential, ±0.7 kcal/mol)

reaction, barrier (kcal/mol)
ClC(Cl)Oc1ccccc1>>O=C(Cl)Cl.c1ccccc1  91.6
ClC(Cl)Oc1ccccc1>>ClC1(Cl)OC12C=CCC=C2  92.0